Computed reactions, easiest found (electronic energies, gas phase; products apart; closed-shell steps only; from a machine-learned potential, ±3 kJ/mol)

# C=CO/C(F)=C\C(N)C=C
  C=C[C@]1(N)C=C(F)O[C@H]1C   Ea = 311 kJ/mol   ΔE -96 kJ/mol
  C#C.C=CC(N)/C=C(\O)F   Ea = 341 kJ/mol   ΔE 98 kJ/mol  (loss of acetylene)
# CCNCC(C)(N)O
  CCNCC(C)=O.N   Ea = 172 kJ/mol   ΔE 41 kJ/mol  (loss of ammonia)
  CCNCC(C)=N.O   Ea = 234 kJ/mol   ΔE 64 kJ/mol  (loss of water)
  CC(=N)O.[CH2-][NH2+]CC   Ea = 283 kJ/mol   ΔE 308 kJ/mol
  CCN/C=C(/C)O.N   Ea = 295 kJ/mol   ΔE 65 kJ/mol  (loss of ammonia)
  C=C.CC(N)(O)CN   Ea = 314 kJ/mol   ΔE 84 kJ/mol  (loss of ethylene)
  C=C(O)CNCC.N   Ea = 351 kJ/mol   ΔE 81 kJ/mol  (loss of ammonia)
  CC(=N)O.CCNC   Ea = 404 kJ/mol   ΔE 54 kJ/mol
# CCC1=C(F)N=CC(C)N1
  C/C=C/N=C(/F)C(=N)CC   Ea = 137 kJ/mol   ΔE 33 kJ/mol  (ring opening)
  CCC1=[NH+][C-](C)C=NC1F   Ea = 166 kJ/mol   ΔE 32 kJ/mol  (hydrogen shift)
  CCC1=NC(C)CN=C1F   Ea = 177 kJ/mol   ΔE -40 kJ/mol  ([1,5] hydrogen shift)
  CCC1NC(C)=CN=C1F   Ea = 197 kJ/mol   ΔE -34 kJ/mol  ([1,5] hydrogen shift)
  C/C=C1\NC(C)CN=C1F   Ea = 264 kJ/mol   ΔE -36 kJ/mol  ([1,5] hydrogen shift)
  CC1CN=C(F)C2(CC2)N1   Ea = 282 kJ/mol   ΔE 13 kJ/mol
  CC[C@H]1N[C@@H]2C[C@@H]2N=C1F   Ea = 288 kJ/mol   ΔE 45 kJ/mol
# C[C@H]1C=C2NC[C@H](O2)N1C
  C[C@H]1CC2=NC[C@H](O2)N1C   Ea = 269 kJ/mol   ΔE -50 kJ/mol  ([1,3] hydrogen shift)
  CNC(C)/C=C1/NC=CO1   Ea = 280 kJ/mol   ΔE -88 kJ/mol